Lowest calculated barriers found (gas phase, electronic energies; from a machine-learned potential, ±0.5 kcal/mol)

**[BH3-][o+]1cccc1F**
- B[O+]1[CH-]C=CC1F: ΔE 28 kcal/mol; activation energy 47 kcal/mol
- BO/C(F)=C\C=C: ΔE -40 kcal/mol; activation energy 51 kcal/mol